Isomers by computed energy, kcal/mol (gas phase, electronic energies; best shapes found; from a machine-learned potential, ±0.6 kcal/mol)

CC1=C(S)C(=O)NC1 < Cc1c[nH]c(O)c1S < CC1=C(S)C(O)=NC1 < C/C(=C\S)CN=C=O < CC1C=[NH+]C([O-])=C1S
0.0, 10.9, 13.4, 20.7, 40.7